[1,6] hydrogen shift, calculated (gas phase, no zero-point energy; closed-shell steps only)

barrier in kJ/mol
[NH2+]=C(O)C(=C=C([O-])Br)CCl>>N=C(O)C(=C=C(O)Br)CCl  77 ± 3
C=C(CC([O-])CCl)C(N)=O>>C=C(CC(O)CCl)C(=N)[O-]  37 ± 3
C=C(CC[O-])C1CO1>>C=C(CCO)C1[CH-]O1  142 ± 1
CC(=O)C#CNN>>CC(O)=C=[C-][NH+]=N  220 ± 2
C=C(CC[O-])S(C)=O>>C=C(CCO)S(=C)[O-]  25 ± 2
C=C(CC([O-])[Si](C)(C)C)S(C)(=O)=O>>C=C(CC(O)[Si](C)(C)C)S(=C)(=O)[O-]  15 ± 4